Loss of carbon monoxide: 6 computed examples (gas phase, no zero-point energy; products apart; closed-shell steps only; machine-learned potential, ±0.6 kcal/mol)

reaction energy, barrier in kcal/mol
CN[SiH2]C(=O)F | CN[SiH2]F.[C-]#[O+] | -34.6 | 12.8
C=C(CC=O)C(C)=N | C=C(C)C(C)=N.[C-]#[O+] | -0.8 | 48.2
CC([SiH3])([SiH2]C(=O)F)C(=N)O | CC([SiH3])([SiH2]F)C(=N)O.[C-]#[O+] | -31.1 | 16.4
O=C(F)c1nccs1 | Fc1nccs1.[C-]#[O+] | 19.1 | 77.6
O=C1COCSC1=O | O=C1COCS1.[C-]#[O+] | -6.4 | 38.5
CC1(C(=O)Br)CSC1 | CC1(CBr)CS1.[C-]#[O+] | 7.3 | 55.1